[R]C(=C)COC=C: computed barriers for 15 substituents R (gas phase, no zero-point energy; closed-shell steps only; lowest routes found; ±0.4 kcal/mol)

R = ethynyl: C#CC(=C)COC=C → C#CC1=COCCC1

R,barrier relative to R = H / kcal/mol,reaction energy / kcal/mol
methyl,1.3,-21.7
4-fluorophenyl,-0.2,-23.1
isopropyl,0.2,-22.6
cyanomethyl,1.7,-22.2
silyl,0.1,-25.2
H,0.0,-22.8
oxiranyl,2.6,-22.6
amino,4.2,-16.4
ethynyl,1.2,-23.8
trifluoromethoxy,0.9,-22.2
chloro,1.5,-21.3
2-hydroxyethyl,1.3,-21.9
trimethylsilyl,0.0,-24.7
cyclobutyl,2.3,-21.6
2-oxopropyl,1.1,-22.8
(R = H: 70.0 kcal/mol)